Calculated relative energies of isomers, kJ/mol (electronic energies, gas phase; best shapes found; from a machine-learned potential, ±2 kJ/mol)

CC1=CCCNC1Br < CC1CCCN=C1Br < C/C=C/CC/N=C/Br < C=C[C@@H](C)[C@H](Br)N=C < C/C=C\CC/N=C/Br
0, 2, 102, 103, 107

---

C=C(C)CN=C=NC(C)=[OH+] < CC(=O)NC1=NC[C+](C)C1 < C=C(C)CN=C=[NH+]C(C)=O < C=C1CN=C=[NH+]C(C)OC1
0, 8, 16, 95

---

O=C(Cl)C1=NCCB1 < O/C(Cl)=C1\BCC=N1 < ClC12C#[N+]CC[BH-]1O2 < B/C(=N\C=C)C(=O)Cl < B=CC/N=C/C(=O)Cl
0, 24, 115, 116, 189

---

C=C1CSC(Br)C1 < C=C(C)CC(=S)Br < C=C(C)/C=C(/S)Br < C=C1CC(S)(Br)C1
0, 50, 74, 98

---

C=C(C)C1CC(=O)N(C)C1 < CC1(C)CN2CC1CC2=O < CN1CC(C2CC2)CC1=O < C=C(C)C(/C=N/C)CC=O
0, 28, 37, 134

---

C[C@@H](O)C[Si@@H](C)N < C[C@@H](O)C[Si@H](C)N < CC(O)C[SiH2]CN
0, 1, 151